Lowest calculated barriers found (gas phase, no zero-point energy; reactants and products apart; machine-learned potential)

reaction, barrier, reaction energy (kcal/mol)
CCB(O)C(C)(Br)CO -> Br.CCB(O)C(C)C=O | 40 ± 1 | 13 ± 1
CCB(O)C(C)(Br)CO -> Br.C=C(CO)B(O)CC | 48 ± 1 | 24 ± 1
CCB(O)C(C)(Br)CO -> C=C.CC(Br)(BO)CO | 56 ± 1 | 37 ± 1
CCB(O)C(C)(Br)CO -> CC.CC1(Br)COB1O | 58 ± 1 | 1 ± 1
CCB(O)C(C)(Br)CO -> C=C(Br)CO.CCBO | 70 ± 1 | 41 ± 1
CCB(O)C(C)(Br)CO -> C=O.CCB(O)C(C)Br | 99 ± 1 | 24 ± 1
COC(=S)CBr.OC1=[C-][O+]=C=C1P -> COC(=S)[C@@H](Br)[C@@H]1O[C]C(O)=C1P | 3 ± 2 | -83 ± 2